Computed reactions, easiest found (gas phase, no zero-point energy; relative to separate molecules; products apart, ions in contact; closed-shell steps only)

product, barrier, reaction energy (kcal/mol)

**CC(=S)C#CCl.NC1=C(Cl)OC1**
CC(S)=C=C(Cl)C1(Cl)OCC1=N	9 ± 1	-40 ± 1
CC1=C=C(Cl)[C@@]2(Cl)OC[C@@]2(N)S1	20 ± 1	-38 ± 1
CC(S)=C=C(Cl)C1OC(Cl)=C1N	53 ± 1	-32 ± 1

**CNC(O)C(N)(N)Cl**
CN.NC(N)(Cl)C=O	40 ± 1	18 ± 1
CNC(O)C(=N)N.Cl	55 ± 1	7 ± 1
C/N=C/C(N)(N)Cl.O	57 ± 1	13 ± 1
C/N=C\C(N)(N)Cl.O	64 ± 1	20 ± 1
C/N=C\O.N[C-]([NH3+])Cl	70 ± 1	73 ± 1

**N#Cc1ccc(COC=O)cc1**
C=C1C=CC(C#N)=CC1OC=O	59 ± 1	31 ± 1
C=C1C=CC(C#N)=CC1.O=C=O	66 ± 1	11 ± 1
N#Cc1ccc(CO)cc1.[C-]#[O+]	71 ± 1	13 ± 1

**CC(C=S)CO**
C/C=C/S.C=O	38 ± 1	21 ± 1
C/C=C/O.C=S	59 ± 1	27 ± 1
C=C(C)C=S.O	61 ± 1	6 ± 1
C/C(=C/S)CO	63 ± 1	1 ± 1
C/C(=C\S)CO	64 ± 1	0 ± 1
C=O.CCC=S	93 ± 1	20 ± 1

**S=C=C1CCC1(C=S)OCl**
O=C(C=S)CCC(Cl)=C=S	35 ± 2	-53 ± 1
S=C=C(CCC#CS)OCl	51 ± 1	15 ± 1
S=C1C2=CC[C@@]2(OCl)[C@H]1S	55 ± 1	27 ± 1

**C[Si@@H]1CCS[C@H](N)N1**
C[SiH](CCS)/N=C/N	32 ± 1	4 ± 1
C[SiH](CC[S-])/[NH+]=C/N	33 ± 1	19 ± 1
C[SiH](CCS)NC=N	38 ± 1	3 ± 1
C[SiH]1CCSC=N1.N	50 ± 1	11 ± 1
C[SiH](N)CCSC=N	63 ± 1	7 ± 1
C[SiH2]CCSC(=N)N	68 ± 1	24 ± 1
C=C[Si@@H](C)N[C@@H](N)S	77 ± 1	19 ± 1

**C=C1O[C@@H](Cl)[C@@]1(CC)C(=N)O**
C=C1O[C@@H](Cl)[C@@]1(CC)C(N)=O	37 ± 1	-11 ± 1
CCC1=C(C)OC1Cl.N=C=O	45 ± 1	8 ± 1
C=C.CC1=C(C(=N)O)C(Cl)O1	63 ± 1	29 ± 1
C=C=C(CC)C(=N)O.O=CCl	72 ± 1	16 ± 1

**CC(=O)N(O)C1CC1**
CC(=O)/N=C\CCO	64 ± 1	-37 ± 1
C/C(O)=N\O.C1=CC1	72 ± 1	54 ± 1
CC(=O)CC/C=N/O	75 ± 1	-11 ± 1
C.O=C=[N+]([O-])C1CC1	76 ± 1	60 ± 1
CC(=O)N=C1CC1.O	79 ± 1	-5 ± 1
CC=O.ON=C1CC1	90 ± 1	40 ± 1

**O=CC(=O)/C=C(/Cl)CO**
O=C/C(O)=C/C(Cl)=C/O	29 ± 1	-3 ± 1
O=C/C(O)=C/C(Cl)=C\O	33 ± 1	-2 ± 1
O=C/C(O)=C/C(Cl)C=O	41 ± 1	-8 ± 1
C=O.O=CC(=O)/C=C/Cl	97 ± 1	22 ± 1

**C=C=CC[NH2+]C(C)=O**
[CH2+]/C=C/CNC(C)=O	35 ± 1	5 ± 1
[CH2+]/C(=C/CN)C(C)=O	38 ± 2	19 ± 1
C=C=CC=[NH2+].CC=O	40 ± 1	-2 ± 1
C=C1CC[NH2+]C(=C)O1	55 ± 1	-8 ± 1

**CC1(N)SC2=C1C2**
C/C(N)=C1\CC1=S	2 ± 1	-49 ± 1
C/C(N)=C1/CC1=S	3 ± 1	-49 ± 1

**C=C(Br)CC(=S)C(Cl)NC**
C=C(Br)CC(=S)/C=N/C.Cl	29 ± 1	14 ± 1
C=C(Br)C/C(S)=C\Cl.C=N	56 ± 1	25 ± 1
C=C(Br)/C=C(/S)C(Cl)NC	60 ± 1	5 ± 1
C=C(Br)C/C(S)=C(\Cl)NC	65 ± 1	2 ± 1
Br.C=C=CC(=S)C(Cl)NC	65 ± 1	27 ± 1